[R]C=C with 1,3-butadiene ([4+2] cycloaddition): calculated barriers against R (electronic energies, gas phase; relative to separate molecules; lowest routes found; ±0.016 eV)

R = ethyl: C=CC=C.C=CCC → CCC1CC=CCC1

| R | barrier (eV) | reaction energy (eV) |
|---|---|---|
| carboxy | 0.80 | -1.89 |
| acetoxy | 1.12 | -2.01 |
| H | 0.99 | -1.92 |
| ethyl | 1.02 | -1.89 |
| methoxymethyl | 0.99 | -1.96 |